Reactions found by calculation (electronic energies, gas phase; relative to the pair in contact; products in contact)

C=C[C:1](=O)OC.[F-:2] → C=C[C:1]([O-])(OC)[F:2] (addition): formed C1-F2; barrier 4.8 ± 0.5 kcal/mol; ΔE -1.3 ± 0.5 kcal/mol

O=[C:3]([CH:2]=[CH2:1])[O:4][CH3:5].[F-:6] → [FH:6].[O-][C:3]#[C:2][CH3:1].[O:4]=[CH2:5] (loss of hydrogen fluoride): broken C2-H7, C3-O4, C5-H8; formed C1-H8, H7-F6; barrier 59.8 ± 0.5 kcal/mol; ΔE 13.7 ± 0.5 kcal/mol

CO[C:3](=O)[CH:2]=[CH2:1].[F-] → CO[CH:3]=O.[CH:1]#[CH:2].[F-] (loss of acetylene): broken C1-H4, C2-C3; formed C3-H4; barrier 71.3 ± 0.5 kcal/mol; ΔE 23.5 ± 0.5 kcal/mol

C=[CH:1][C:2](=O)OC.[F-:3] → C=[CH:1][F:3].CO[C-:2]=O (substitution at carbon): broken C1-C2; formed C1-F3; barrier 71.4 ± 0.5 kcal/mol; ΔE 36.8 ± 0.5 kcal/mol

C=CC/[CH:1]=C/C(=O)OC.[F-:2] → C=CC[CH:1](/C=C(/[O-])OC)[F:2] (addition): formed C1-F2; barrier 6.5 ± 0.7 kcal/mol; ΔE -0.6 ± 0.7 kcal/mol

C=[CH:3][CH2:2]/[CH:1]=C/C(=O)OC.[F-] → C=[C:3]=[CH2:2].COC(=O)C=[CH2:1].[F-] (fragmentation): broken C1-C2, C3-H4; formed C1-H4; barrier 80.2 ± 0.7 kcal/mol; ΔE 28.5 ± 0.7 kcal/mol

COC(=O)/[CH:1]=C/OC(F)(F)F.N#C[CH2-:2] → COC(=O)[CH:1]([CH-]OC(F)(F)F)[CH2:2]C#N (addition): formed C1-C2; barrier 8.8 ± 1.0 kcal/mol; ΔE -8.9 ± 1.0 kcal/mol

N#C[CH2-:2].O=C(/C=C/OC(F)(F)F)O[CH3:1] → N#C[CH3:2].O=C(/C=C/OC(F)(F)F)O[CH2-:1] (hydrogen transfer between molecules): broken C1-H3; formed H3-C2; barrier 22.7 ± 1.0 kcal/mol; ΔE 17.0 ± 1.0 kcal/mol

COC(=O)/C=C/[O:1][C:2](F)(F)F.N#C[CH2-:3] → COC(=O)/C=C/[O-:1].N#C[CH2:3][C:2](F)(F)F (substitution at carbon): broken O1-C2; formed C2-C3; barrier 36.5 ± 1.0 kcal/mol; ΔE -29.1 ± 1.0 kcal/mol

N#C[CH2-:3].O=C(/C=C/OC(F)(F)F)[O:1][CH3:2] → N#C[CH2:3][CH3:2].O=C(/C=C/OC(F)(F)F)[O-:1] (substitution at carbon): broken O1-C2; formed C2-C3; barrier 44.0 ± 1.0 kcal/mol; ΔE -50.3 ± 1.0 kcal/mol

COC(=O)/C=C/[CH:1]1C[O:2]1.[Cl-:3] → COC(=O)/C=C/[CH:1](C[O-:2])[Cl:3] (two become one): broken C1-O2; formed C1-Cl3; barrier 21.3 ± 0.7 kcal/mol; ΔE 14.4 ± 0.7 kcal/mol

COC(=O)/C=[CH:1]/[CH:2]1C[O:3]1.[Cl-] → COC(=O)C=[C:1]=[CH:2]C[OH:3].[Cl-] (exchange): broken C1-H4, C2-O3; formed O3-H4; barrier 55.5 ± 0.7 kcal/mol; ΔE -8.3 ± 0.7 kcal/mol